Lowest calculated barriers found (gas phase, electronic energies; relative to separate molecules; products in contact; machine-learned potential)

Reactions of C=C1C2=C1C2=O.CP(Cl)NS

| product | barrier (eV) | reaction energy (eV) | kind |
|---|---|---|---|
| C=C1C2=C([O-])C12[SH+]NP(C)Cl | 0.44 ± 0.04 | 0.15 ± 0.03 | addition |
| C=C1C2=C([O-])C12.CP(Cl)[NH+]=S | 0.69 ± 0.03 | 0.45 ± 0.09 | hydrogen transfer between molecules |